Easiest reactions found, calculated (gas phase, electronic energies; machine-learned potential)

C1NCC12N[SiH2]2
* [SiH2-][NH+]=C1CNC1, Ea = 1.51 ± 0.02 eV; reaction energy 0.56 ± 0.02 eV  (ring opening)
* CNCC1=N[SiH2]1, Ea = 2.43 ± 0.09 eV; reaction energy -0.40 ± 0.02 eV
* N[SiH2]C1=CNC1, Ea = 2.44 ± 0.02 eV; reaction energy -1.35 ± 0.02 eV